Easiest reactions found, calculated (gas phase, no zero-point energy; relative to the pair in contact; products in contact; ±1.1 kcal/mol)

CC(=O)[O-].O=S(=O)(Cl)Cc1ccc(Cl)cc1
* CC(=O)O.O=S([O-])(Cl)=Cc1ccc(Cl)cc1, ΔE -1.5 kcal/mol   activation energy 4.6 kcal/mol
* CC(=O)OS(=O)(=O)Cc1ccc(Cl)cc1.[Cl-], ΔE -10.3 kcal/mol   activation energy 7.0 kcal/mol
* CC(=O)OCc1ccc(Cl)cc1.O=S([O-])Cl, ΔE -21.9 kcal/mol   activation energy 17.1 kcal/mol
* C#C/C=C\C(=C/OC(C)=O)CS(=O)(=O)Cl.[Cl-], ΔE 55.6 kcal/mol   activation energy 97.8 kcal/mol